Easiest reactions found, calculated (gas phase, electronic energies; products apart; closed-shell steps only; ±0.7 kcal/mol)

Reactant: CC(C)=C(C(C)C)N(C)O
Product: C.C=C(C)/C(=C/C)N(C)O
Reaction energy: +17.2 kcal/mol
Barrier: 80.7 kcal/mol